Isomers by computed energy, kcal/mol (electronic energies, gas phase; best shapes found; ±0.6 kcal/mol)

CC1=C(N)CC=CN1  0
C[C@@]12N[C@@H]1CCC2=N  9
C[C@@H]1N=C[C@H]2C[C@@]12N  12
CC(=N)C1(N)C=CC1  26
C/C=C\NC(C)=C=N  33
CC1=C(N)[CH-]C=C[NH2+]1  45

CC(C)[C@@]1(Br)COC(=N)[C@H]1C  0
CCC(Br)(COC#N)C(C)C  23
CC(C)C1(Br)CCN[C]OC1  44

CCC(=O)/C(C)=C(/C)CF  0
C=C(CF)/C(C)=C(\O)CC  10
C/C(CF)=C(\C)C1(O)CC1  23
C[C@@H](CF)[C@@]1(C)OC12CC2  37

C/C(=C/O)N(O)C=O  0
C[C@@]1(C=O)[C@H](O)N1O  22
CC(=C\[O-])/[N+](O)=C\O  34
C[C@@]12[C@H](O)O[C@@H]1N2O  37